Calculated reactions, lowest barriers found (electronic energies, gas phase; from a machine-learned potential)

C=C=C(C)O/C(F)=C\C

| product | barrier (kcal/mol) | reaction energy (kcal/mol) | kind |
|---|---|---|---|
| CC#CCC(C)C(=O)F | 22.2 ± 0.6 | -36.0 ± 0.6 | [3,3] sigmatropic shift |
| C=C1[C-](C)[O+]=C(F)C1C | 33.2 ± 0.6 | 7.7 ± 2.1 | ring closure (ring of 5) |

* * *

C[C@]12BN[C@H]1[C@](C#N)(OP)O2

| product | barrier (kcal/mol) | reaction energy (kcal/mol) | kind |
|---|---|---|---|
| CC(=O)BN/C=C(\C#N)OP | 47.8 ± 0.9 | -23.6 ± 0.8 |  |
| C=C1BN[C@H]1[C@](O)(C#N)OP | 51.7 ± 0.8 | -8.9 ± 0.8 |  |
| C[C@]12BN[C@H]1[C@@]1([C]NPO1)O2 | 59.2 ± 0.8 | 18.0 ± 0.8 |  |
| CC12C=[NH+][BH-]=NC1=C(OP)O2 | 67.3 ± 0.8 | 11.1 ± 0.8 |  |